[R]C=CC(C)=O with vinyl alcohol (addition): calculated barriers against R (gas phase, no zero-point energy; relative to separate molecules; lowest routes found)

R = cyclopropyl: C=CO.CC(=O)/C=C/C1CC1 → CC(=O)C(CC=O)CC1CC1

barrier, kcal/mol
C=CC(C)=O.C=CO → CC(=O)C(C)CC=O: 27.0 ± 0.3
C=CO.CC(=O)/C=C/CO → CC(=O)C(CC=O)CCO: 27.8 ± 0.4
C=CO.CC(=O)/C=C/CCO → CC(=O)C(CC=O)CCCO: 29.2 ± 0.4
C=CO.CS/C=C/C(C)=O → CSCC(CC=O)C(C)=O: 29.6 ± 0.7
C=CO.CC(=O)/C=C/C1CC1 → CC(=O)C(CC=O)CC1CC1: 29.9 ± 0.4
C=CO.CC(=O)/C=C/C(C)C → CC(=O)C(CC=O)CC(C)C: 30.2 ± 0.4